Lowest calculated barriers found (gas phase, electronic energies; products apart; machine-learned potential, ±3 kJ/mol)

product, barrier, reaction energy (kJ/mol)

C/C=C(/CC)N(C)CN
C=N.CCC(CC)=NC	207	53
C/C=C(/CC)NC.C=N	234	73
CC[C@H]1[C@@H](C)NCN1C	422	-48